Calculated reactions, lowest barriers found (gas phase, electronic energies; products apart; ±2 kJ/mol)

{"reactant": "NCN(C=O)CN", "reactions_kj_mol": [{"product": "C=N.NC/N=C/O", "barrier": 176, "reaction_energy": 144}, {"product": "C=N.NC/N=C\\O", "barrier": 217, "reaction_energy": 137}, {"product": "NCN1CNC1O", "barrier": 286, "reaction_energy": 117}, {"product": "C=NCN.NC=O", "barrier": 297, "reaction_energy": 84}]}